Lowest calculated barriers found (gas phase, no zero-point energy; products apart; closed-shell steps only; from a machine-learned potential)

{"reactant": "CC1=C[C@@H](S)[C@@H]1C", "reactions_kcal_mol": [{"product": "C/C=C(C)/C=C/S", "barrier": 30.0, "reaction_energy": -8.4, "error": 0.5, "type": "ring opening"}, {"product": "CC/C(C)=C\\C=S", "barrier": 65.0, "reaction_energy": -10.6, "error": 0.5}]}

* * *

{"reactant": "COC(=O)CC(=O)C(C)C", "reactions_kcal_mol": [{"product": "COC1(O)CC(=C(C)C)O1", "barrier": 62.7, "reaction_energy": 32.1, "error": 0.4}, {"product": "COC(=O)/C=C(\\O)C(C)C", "barrier": 64.0, "reaction_energy": -3.6, "error": 0.4}, {"product": "CO/C(O)=C\\C(=O)C(C)C", "barrier": 64.9, "reaction_energy": 21.4, "error": 0.4, "type": "[1,3] hydrogen shift"}, {"product": "C=C(O)OC.CC(C)=C=O", "barrier": 68.6, "reaction_energy": 52.8, "error": 0.4}, {"product": "CC(C)C(=O)C=C=O.CO", "barrier": 70.4, "reaction_energy": 34.0, "error": 0.4, "type": "loss of methanol"}, {"product": "COC(=O)CC(O)=C(C)C", "barrier": 72.3, "reaction_energy": 7.4, "error": 0.4, "type": "[1,3] hydrogen shift"}, {"product": "CC(C)C1(O)COC(=O)C1", "barrier": 82.3, "reaction_energy": -5.0, "error": 0.4}, {"product": "CC(C)=C=O.COC(C)=O", "barrier": 89.3, "reaction_energy": 26.8, "error": 0.4}]}

* * *

{"reactant": "CC1([SiH3])CCC(=N)C1", "reactions_kcal_mol": [{"product": "CC12CC[C-](C1)[NH2+][SiH2]2", "barrier": 56.8, "reaction_energy": 42.0, "error": 2.1}, {"product": "C=C(N)CCC(=C)[SiH3]", "barrier": 62.8, "reaction_energy": 18.1, "error": 0.6}, {"product": "CCC(C)([SiH3])CC#N", "barrier": 94.4, "reaction_energy": -0.4, "error": 0.6}]}